Computed activation energies (gas phase, no zero-point energy; relative to separate molecules)

C[C:1]1(Cl)[O:2][NH:3]C(=[S:4])[O:5]1 → C1(=[O:5])[NH:3][S:4]1.C[C:1](Cl)=[O:2] (fragmentation): broken C1–O5, O2–N3; formed N3–S4; Ea = 32.4 ± 0.6 kcal/mol

C[C:1]1([Cl:2])ON[C:3](=S)[O:4]1 → C[C:1](ON[C:3](=S)[Cl:2])=[O:4] (rearrangement): broken C1–Cl2, C3–O4; formed Cl2–C3; Ea = 36.4 ± 0.6 kcal/mol

CC1(Cl)OC(=[S:2])[NH:1]O1 → CC1(Cl)OC([SH:2])=[N:1]O1 ([1,3] hydrogen shift): broken N1–H3; formed S2–H3; Ea = 40.5 ± 0.6 kcal/mol

S=C1NO[C:2]([CH3:1])([Cl:3])O1 → S=C1NO[C:2](=[CH2:1])O1.[ClH:3] (loss of hydrogen chloride): broken C1–H4, C2–Cl3; formed Cl3–H4; Ea = 42.9 ± 0.6 kcal/mol

C[C:1]1([Cl:2])OC(=[S:5])[NH:4][O:3]1 → C[C:1](OC(=[NH:4])[S:5][Cl:2])=[O:3] (rearrangement): broken C1–Cl2, O3–N4; formed Cl2–S5; Ea = 46.7 ± 0.6 kcal/mol

S=C1NO[C:2]([CH3:1])([Cl:3])O1 → S=C1NO[CH:2]([CH2:1][Cl:3])O1 (rearrangement): broken C1–H4, C2–Cl3; formed C1–Cl3, C2–H4; Ea = 80.6 ± 0.7 kcal/mol

---

C=C1C(=C)[C:2](C)([F:3])[NH:1]1 → C=C1C(=C)[C:2](C)=[N:1]1.[FH:3] (loss of hydrogen fluoride): broken N1–H4, C2–F3; formed F3–H4; Ea = 47.1 ± 0.6 kcal/mol

CC1(F)NC(=[CH2:1])C1=[CH2:2] → CC1(F)NC2=C1[CH2:2][CH2:1]2 (ring closure (ring of 4)): formed C1–C2; Ea = 78.5 ± 0.6 kcal/mol

C=C1[NH:1]C(C)(F)[C:2]1=[CH2:3] → C=C1[N:1]2[C@](C)(F)[C@:2]12[CH3:3] (rearrangement): broken N1–H4; formed N1–C2, C3–H4; Ea = 91.0 ± 0.6 kcal/mol

---

C1=N[C:1]CO1.CCC[PH:2]C → CCC[P:2](C)[CH:1]1COC=N1 (addition): broken P2–H3; formed C1–P2, C1–H3; Ea = 10.6 ± 0.7 kcal/mol

---

N[CH2:1]C1=CC(O)=C[BH:2]1 → [NH2+]=[CH:1]C1=CC(O)=C[BH2-:2]1 ([1,3] hydrogen shift): broken C1–H3; formed B2–H3; Ea = 44.8 ± 0.6 kcal/mol

OC1=CB[C:2](C[NH2:1])=[CH:3]1 → OC1=CB[C:2]2(C[NH:1]2)[CH2:3]1 (rearrangement): broken N1–H4; formed N1–C2, C3–H4; Ea = 55.8 ± 0.6 kcal/mol

OC1=[CH:3][BH:4][C:2](C[NH2:1])=C1 → OC1=C[C:2]23C[NH+:1]2[BH-:4]3[CH2:3]1 (rearrangement): broken N1–H5; formed N1–C2, N1–B4, C3–H5; Ea = 62.3 ± 0.6 kcal/mol

NCC1=CC(O)=[CH:1][BH:2]1 → NCC1=[B:2][CH2:1]C(O)=C1 ([1,5] hydrogen shift): broken B2–H3; formed C1–H3; Ea = 67.4 ± 2.1 kcal/mol

OC1=C[BH:3][C:2](C[NH2:1])=C1 → O/C(C=[BH:3])=C/[CH:2]1C[NH:1]1 (rearrangement): broken N1–H4, C2–B3; formed N1–C2, C2–H4; Ea = 71.0 ± 0.6 kcal/mol